Calculated relative energies of isomers, kcal/mol (gas phase, electronic energies; best shapes found; ±0.6 kcal/mol)

CSC1C=C(N)CC1=O < CSC1CC(=N)CC1=O < CSC1C=C(N)C=C1O < CS/C=C\C(N)=C/C=O < CSC(C=C=N)C(C)=O < CS[C@@H]1[C@@H]2C(=N)C[C@]12O
0.0, 0.6, 8.7, 17.2, 25.0, 43.0

CBCCC(=S)CC < CBC/C=C(/S)CC < CBCC/C(S)=C/C
0.0, 1.4, 1.9

C#CCC1CCCC1 < CC1C=C=CCCC1 < C#CCCCCC=C
0.0, 8.8, 16.5

CS(=O)(=O)CCC(F)F < CS(=O)(O)=CCC(F)F < C=S(=O)(O)CCC(F)F < C=S(C)(=O)OCC(F)F
0.0, 45.1, 46.4, 57.8